Calculated barriers for different R in [R]C=CC=C with hydrogen cyanide ([4+2] cycloaddition) (electronic energies, gas phase; relative to separate molecules; lowest routes found)

R = 4-aminophenyl: C#N.C=C/C=C/c1ccc(N)cc1 → Nc1ccc(C2C=CCC=N2)cc1

| R | barrier (kcal/mol) | reaction energy (kcal/mol) |
|---|---|---|
| dimethylamino | 21.7 ± 0.6 | -20.2 ± 0.7 |
| hydroxy | 25.6 ± 0.5 | -24.0 ± 0.5 |
| propargyl | 26.4 ± 0.6 | -24.5 ± 0.6 |
| 4-aminophenyl | 26.8 ± 0.9 | -19.0 ± 0.9 |
| isopropyl | 26.9 ± 0.6 | -23.7 ± 0.6 |
| trimethylsilyl | 27.1 ± 0.7 | -23.7 ± 0.7 |
| H | 28.0 ± 0.5 | -23.5 ± 0.4 |